Isomers by computed energy, kcal/mol (gas phase, no zero-point energy; best shapes found; from a machine-learned potential, ±0.6 kcal/mol)

| isomer | energy |
|---|---|
| C=C(C(=O)Cl)C(=O)NO | 0.0 |
| O=C=C(CCl)C(=O)NO | 8.7 |
| O=C(Cl)C(=C=NO)CO | 30.5 |
| O=C(Cl)C1=C(NO)OC1 | 30.9 |
| O=C(Cl)[C@H]1CO[C@@]12NO2 | 36.1 |
| O/N=C1\OC\C1=C(\O)Cl | 36.1 |
| O/C(Cl)=C1/COC12NO2 | 53.8 |
| OC1(Cl)ONC2=C1CO2 | 67.4 |

| isomer | energy |
|---|---|
| N#CSNC1OCCS1 | 0.0 |
| N#CSN(C=S)CCO | 7.4 |
| N#CS/N=C/SCCO | 9.4 |

| isomer | energy |
|---|---|
| CC1=CC(=O)NC1 | 0.0 |
| C=C1CNC(=O)C1 | 6.7 |
| CC1=CC(O)=NC1 | 10.6 |
| C=C1C=C(O)NC1 | 26.6 |
| C=C1C=C([O-])[NH2+]C1 | 37.7 |
| N=C(O)C=C1CC1 | 44.9 |
| C=C1C=C([OH2+])[N-]C1 | 99.9 |

| isomer | energy |
|---|---|
| C=C=C/C(N)=C\C=O | 0.0 |
| C=C=CC(=N)/C=C\O | 0.4 |
| CC#CC(=N)/C=C\O | 6.1 |
| C=C=C=C(N)/C=C\O | 16.7 |